Computed reactions, easiest found (gas phase, no zero-point energy; relative to separate molecules; closed-shell steps only; from a machine-learned potential, ±0.9 kcal/mol)

Reactions of N=C[C@@H]1[C@@H]2O[C@H]12.SC1=NCNO1

| product | barrier (kcal/mol) | reaction energy (kcal/mol) | kind |
|---|---|---|---|
| N[C@H]([C@H]1[C@H]2O[C@H]21)[C@]1(S)N=CNO1 | 42.9 | -19.6 | addition |